Computed reactions, easiest found (electronic energies, gas phase; products apart, ions in contact; closed-shell steps only)

Reactions of CC1(Br)CCNS1
1. Br.C=C1CCNS1; barrier 31.2 ± 0.5 kcal/mol, ΔE = 19.4 ± 0.5 kcal/mol  (loss of hydrogen bromide)
2. C/C(=C/CN)SBr; barrier 69.9 ± 0.5 kcal/mol, ΔE = 6.1 ± 0.5 kcal/mol
3. C=NSC(C)(C)Br; barrier 105.5 ± 0.5 kcal/mol, ΔE = 11.4 ± 0.5 kcal/mol

Reactions of C=C[C@](C)(CC)/N=C/[C@@H](C)N
1. C#C.CC/C(C)=N/CC(C)N; barrier 68.5 ± 0.8 kcal/mol, ΔE = 35.7 ± 0.8 kcal/mol  (loss of acetylene)

Reactions of C[C@H]1CC(=S)[C@]1(C)[SiH3]
1. CC1=C(S[SiH3])CC1C; barrier 26.4 ± 0.6 kcal/mol, ΔE = -9.8 ± 0.6 kcal/mol  ([1,3] shift of a group)
2. C/C=C(\C)[SiH3].C=C=S; barrier 45.9 ± 0.6 kcal/mol, ΔE = 28.1 ± 0.6 kcal/mol  (retro-[2+2] cycloaddition)
3. CC(=[SiH2])C(C)CC=S; barrier 50.8 ± 0.6 kcal/mol, ΔE = 23.3 ± 0.6 kcal/mol
4. C[C@H]1C=C(S)[C@]1(C)[SiH3]; barrier 59.4 ± 0.6 kcal/mol, ΔE = 8.9 ± 0.6 kcal/mol
5. C=C([SiH3])C(C)CC=S; barrier 65.6 ± 0.6 kcal/mol, ΔE = 6.1 ± 0.6 kcal/mol
6. C[C@H]1CS[C][C@]1(C)[SiH3]; barrier 67.4 ± 2.1 kcal/mol, ΔE = 24.4 ± 0.6 kcal/mol  ([1,2] shift of a group)

Reactions of C=C(Cl)C(=N)CN=N
1. C=C(Cl)C#N.C=NN; barrier 33.9 ± 0.6 kcal/mol, ΔE = 9.3 ± 0.6 kcal/mol
2. [NH-]C1=C(Cl)C[NH+]=NC1; barrier 38.2 ± 2.1 kcal/mol, ΔE = 29.3 ± 2.1 kcal/mol  (ring closure (ring of 6))
3. C=C(Cl)C(=N)[CH-][NH+]=N; barrier 58.8 ± 0.6 kcal/mol, ΔE = 7.6 ± 0.6 kcal/mol  ([1,2] hydrogen shift)
4. C=C(Cl)C(=N)/C=N/N; barrier 64.4 ± 0.6 kcal/mol, ΔE = -7.5 ± 0.6 kcal/mol  ([1,3] hydrogen shift)

Reactions of CC(=O)/[NH+]=C/c1cccs1
1. CC(=O)/N=C/C1=[S+]C=CC1; barrier 59.3 ± 0.7 kcal/mol, ΔE = 40.2 ± 0.7 kcal/mol  ([1,4] hydrogen shift)
2. C.[O+]#C/N=C/c1cccs1; barrier 84.1 ± 0.7 kcal/mol, ΔE = 28.9 ± 0.7 kcal/mol  (loss of methane)
3. CC(=O)/[NH+]=C/C=C1/C=CS1; barrier 108.8 ± 0.7 kcal/mol, ΔE = 41.5 ± 0.7 kcal/mol

Reactions of CC(=O)O/C(C=O)=N\O
1. CC1(O)ON=C(C=O)O1; barrier 39.0 ± 0.6 kcal/mol, ΔE = -0.8 ± 0.6 kcal/mol
2. C[C@]1(O)O[C@@]1(C=O)N=O; barrier 46.1 ± 0.6 kcal/mol, ΔE = 43.1 ± 0.6 kcal/mol
3. C=C=O.O=C/C(O)=N/O; barrier 49.5 ± 0.6 kcal/mol, ΔE = 29.3 ± 0.6 kcal/mol  (loss of ketene)
4. C=C1O/C(=N\O)C(O)O1; barrier 58.7 ± 0.7 kcal/mol, ΔE = 18.7 ± 0.7 kcal/mol
5. C=C=O.O=CC(=O)NO; barrier 65.5 ± 0.6 kcal/mol, ΔE = 28.3 ± 0.6 kcal/mol  (loss of ketene)
6. CC(=O)O[C]NO.[C-]#[O+]; barrier 67.8 ± 0.8 kcal/mol, ΔE = 34.2 ± 0.6 kcal/mol  (loss of carbon monoxide)
7. CC=O.O=CC(=O)N=O; barrier 75.0 ± 2.1 kcal/mol, ΔE = 54.9 ± 2.1 kcal/mol  (loss of acetaldehyde)

Reactions of C=C=N[C@]1(C)[C@H](C)[C@H]1C1=CC1
1. C=C=NC(=C)C(C)C=C1CC1; barrier 44.7 ± 0.8 kcal/mol, ΔE = -16.9 ± 0.8 kcal/mol
2. C=C/N=C(\C)C(C=C)C1=CC1; barrier 49.4 ± 0.8 kcal/mol, ΔE = -8.3 ± 0.8 kcal/mol
3. C=C=N[C@H](C)[C@H](C)C=C1C=C1; barrier 56.9 ± 0.8 kcal/mol, ΔE = 2.0 ± 0.8 kcal/mol
4. C=C=NC(C)(C=C)C=C1CC1; barrier 59.0 ± 0.8 kcal/mol, ΔE = -14.0 ± 0.8 kcal/mol
5. C=C=N/C(C)=C(\C)C=C1CC1; barrier 71.3 ± 2.1 kcal/mol, ΔE = -24.7 ± 0.8 kcal/mol

Reactions of CCOCC(CC)=C(C)C
1. C=C(CC)C(C)C.CC=O; barrier 48.2 ± 0.4 kcal/mol, ΔE = 4.0 ± 0.4 kcal/mol  (loss of acetaldehyde)
2. C=C(C)C(=C)CC.CCO; barrier 65.9 ± 0.4 kcal/mol, ΔE = 12.2 ± 0.4 kcal/mol  (loss of ethanol)